Calculated reaction energies (gas phase, electronic energies; products apart; machine-learned potential, ±0.6 kcal/mol)

Reactant: CCC(F)C(=N)O
Product: CCC(F)C(N)=O
Reaction energy: -13 kcal/mol

Reactant: CCC(F)C(=N)O
Product: C=C.N/C(O)=C/F
Reaction energy: 45 kcal/mol

Reactant: CCC(F)C(=N)O
Product: C=C.N/C(O)=C\F
Reaction energy: 45 kcal/mol

Reactant: CCC(F)C(=N)O
Product: CCC(F)=C=N.O
Reaction energy: 44 kcal/mol

Reactant: CCC(F)C(=N)O
Product: CCCF.N=C=O
Reaction energy: 6 kcal/mol

Reactant: CCC(F)C(=N)O
Product: CC/C(F)=C(\N)O
Reaction energy: 15 kcal/mol

Reactant: CCC(F)C(=N)O
Product: N[C@]1(O)CC[C@H]1F
Reaction energy: 17 kcal/mol

Reactant: COC(S)=C(C)C
Product: CC(C)=C=S.CO
Reaction energy: 18 kcal/mol

Reactant: COC(S)=C(C)C
Product: COC(=S)C(C)C
Reaction energy: -16 kcal/mol

Reactant: COC(S)=C(C)C
Product: C=C(C)C(=S)OC.[H][H]
Reaction energy: 18 kcal/mol

Reactant: COC(S)=C(C)C
Product: CC(C)(C)C(=O)S
Reaction energy: -30 kcal/mol

Reactant: CC[C@H]1O[C@](C)(O)CP1
Product: CCC(O)PCC(C)=O
Reaction energy: 5 kcal/mol

Reactant: CC[C@H]1O[C@](C)(O)CP1
Product: CC/C=P/CC(C)(O)O
Reaction energy: 11 kcal/mol

Reactant: CC[C@H]1O[C@](C)(O)CP1
Product: C=C1CPC(CC)O1.O
Reaction energy: 21 kcal/mol

Reactant: CC[C@H]1O[C@](C)(O)CP1
Product: CCC(OC(C)=O)PC
Reaction energy: -5 kcal/mol

Reactant: CC[C@H]1O[C@](C)(O)CP1
Product: C/C=C/PCC(C)(O)O
Reaction energy: 10 kcal/mol

Reactant: CC[C@H]1O[C@](C)(O)CP1
Product: C.CCC1OC(=O)CP1
Reaction energy: 1 kcal/mol

Reactant: C#C[Si](O)(C#CC)OCC
Product: C=C=C1C(=C)[Si]1(O)OCC
Reaction energy: 32 kcal/mol

Reactant: C#C[Si](O)(C#CC)OCC
Product: C#C.CC#C[Si](=O)OCC
Reaction energy: 50 kcal/mol

Reactant: C#C[Si](O)(C#CC)OCC
Product: C#C[Si](O)(O)C#CC.C=C
Reaction energy: 16 kcal/mol

Reactant: C#C[Si](O)(C#CC)OCC
Product: C=C1O[Si]1(C#CC)OCC
Reaction energy: 27 kcal/mol

Reactant: C#C[Si](O)(C#CC)OCC
Product: C#C[Si]1(OCC)O/C1=C/C
Reaction energy: 34 kcal/mol

Reactant: C#C[Si](O)(C#CC)OCC
Product: C#CC.C#C[Si](=O)OCC
Reaction energy: 52 kcal/mol

Reactant: CC1(C)OCS1
Product: C=S.CC(C)=O
Reaction energy: 7 kcal/mol

Reactant: CC1(C)OCS1
Product: C=O.CC(C)=S
Reaction energy: 11 kcal/mol

Reactant: CC1(C)OCS1
Product: C.CC1=[S+][CH-]O1
Reaction energy: 51 kcal/mol

Reactant: CCC(CC)=C(C)C=O
Product: C/C=C(CC)\C(C)=C/O
Reaction energy: 6 kcal/mol

Reactant: CCC(CC)=C(C)C=O
Product: C=C(CC)/C(C)=C\OC
Reaction energy: 21 kcal/mol

Reactant: CCC(CC)=C(C)C=O
Product: C/C=C(/CC)C1(C)CO1
Reaction energy: 22 kcal/mol

Reactant: CCC(CC)=C(C)C=O
Product: C=C.CC/C=C(\C)C=O
Reaction energy: 25 kcal/mol

Reactant: CN1OC=C(O)N1C
Product: C/N=[N+](C)\C(O)=C/[O-]
Reaction energy: -18 kcal/mol

Reactant: CN1OC=C(O)N1C
Product: CN1OC=C([O-])[NH+]1C
Reaction energy: 17 kcal/mol

Reactant: CN1OC=C(O)N1C
Product: CN1OCC(=O)N1C
Reaction energy: -24 kcal/mol

Reactant: C[C@H]1C[C@@](S)(CBr)N1
Product: C[C@H]1C[C@@]([S-])(CBr)[NH2+]1
Reaction energy: 10 kcal/mol

Reactant: C[C@H]1C[C@@](S)(CBr)N1
Product: CC1C/C(=C/Br)N1.S
Reaction energy: 21 kcal/mol

Reactant: C[C@H]1C[C@@](S)(CBr)N1
Product: Br.CC1CCC(=S)N1
Reaction energy: -20 kcal/mol

Reactant: C[C@H]1C[C@@](S)(CBr)N1
Product: CC(N)C/C(S)=C/Br
Reaction energy: -3 kcal/mol

Reactant: C[C@H]1C[C@@](S)(CBr)N1
Product: C=CCC(N)(S)CBr
Reaction energy: -2 kcal/mol

Reactant: C[C@H]1C[C@@](S)(CBr)N1
Product: C=CC.N=C(S)CBr
Reaction energy: 14 kcal/mol